Calculated reaction energies (electronic energies, gas phase; products apart; closed-shell steps only; from a machine-learned potential, ±2 kJ/mol)

CS/C([O-])=[CH:1]/C(C)=[CH2:2]>>CSC(=O)[CH2:1]C(C)=[CH-:2]
broken C2–H3; formed C1–H3
ΔE = 207 kJ/mol

C=C(C)/C=C(\[O-])[S:2][CH3:1]>>C=C(C)/C=C(\[O-])[SH+:2][CH2-:1]
broken C1–H3; formed S2–H3
ΔE = 218 kJ/mol

CS/C(=[CH:1]/C([CH3:3])=[CH2:4])[O-:2]>>CS[C-]([CH:1]1C(=[CH2:3])[CH2:4]1)[OH:2]
broken C3–H5; formed C1–C4, O2–H5
ΔE = 335 kJ/mol

CS/C(=C/C([CH3:2])=[CH2:3])[O-:1]>>CS/C(=C/[C-]1[CH2:2][CH2:3]1)[OH:1]
broken C2–H4; formed O1–H4, C2–C3
ΔE = 265 kJ/mol

* * *

CO[C@@:1]1([CH3:2])[C@@H](F)C[S:3]1>>CO[C:1](C(F)C[SH:3])=[CH2:2]
broken C1–S3, C2–H4; formed S3–H4
ΔE = 11 kJ/mol

C[O:1][C@:2]1([CH3:3])SC[C@@H]1F>>C[OH:1].FC1CS[C:2]1=[CH2:3]
broken O1–C2, C3–H4; formed O1–H4
ΔE = 87 kJ/mol

CO[C@]1(C)S[CH2:1][C@@H:2]1[F:3]>>COC1(C)S[CH:1]=[CH:2]1.[FH:3]
broken C1–H4, C2–F3; formed F3–H4
ΔE = 67 kJ/mol

CO[C@@:1]1([CH3:2])[C@@H](F)C[S:3]1>>CO[C@H:1]1[C@@H](F)C[S:3][CH2:2]1
broken C1–S3, C2–H4; formed C1–H4, C2–S3
ΔE = -38 kJ/mol

CO[C@:1]1(C)[S:2]C[C@@H:3]1F>>CO/[C:1](C)=[C:3](\F)C[SH:2]
broken C1–S2, C3–H4; formed S2–H4
ΔE = 31 kJ/mol